Lowest calculated barriers found (electronic energies, gas phase; products apart, ions in contact; from a machine-learned potential)

product, reaction energy, barrier (kJ/mol)

**C=N[C@]1(C)C(C)=CC[C@@H]1C**
C#N.CC1=C(C)C(C)CC1	7 ± 3	188 ± 3
C=CC/C=C(C)\C(C)=N\C	81 ± 3	224 ± 3
C=C=CCC(C)/C(C)=N/C	124 ± 3	262 ± 3
C=C1[C@@H]2CN[C@@]1(C)[C@@H](C)C2	-14 ± 3	286 ± 3
C=N[C@@]1(C)[C@@H]2CC[C@@]1(C)C2	56 ± 3	334 ± 9
C=N[C@@]1(C)[C@@H]2C[C@@H](C2)[C@@H]1C	68 ± 3	343 ± 9
C[C@H]1C[C@H]2C=N[C@]1(C)[C@H]2C	-56 ± 3	421 ± 3

* * *

**C=N[C@](F)(CC)[C@@H](N)Br**
C=NC(F)(C=[NH2+])CC.[Br-]	57 ± 3	86 ± 3
CC/C(C=N)=N/CBr.F	67 ± 3	175 ± 3
C=N/C(CC)=C(\N)Br.F	52 ± 3	197 ± 3
CC/C(F)=N/C.N=CBr	57 ± 3	219 ± 3
CC[C@@]1(F)NCN[C@H]1Br	-50 ± 3	220 ± 3
C/N=C(\F)C(N)Br.C=C	108 ± 3	239 ± 3
C=N[C@@](F)(Br)[C@H](N)CC	16 ± 3	256 ± 3
C=N[C@@H](N)[C@@](F)(Br)CC	7 ± 3	259 ± 3

* * *

**CC/C(C)=N\C(C)=C/Cl**
C/C=C(C)/N=C(/C)CCl	9 ± 3	191 ± 3
C=C(CC)N/C(C)=C\Cl	26 ± 3	282 ± 3
C/C=C(C)/N=C(\C)CCl	8 ± 3	283 ± 3
C=C(C)/N=C(/C)C(C)Cl	1 ± 3	350 ± 3
C.C/C=C(\C)N=C=CCl	145 ± 3	367 ± 3